Calculated reaction path (gas phase, no zero-point energy; ±0.6 kcal/mol)

BCC(CC)C(=C)C → CC[C@H]1CBC[C@H]1C

Reactant (Å):
B 0.589 0.205 2.467
C 1.424 0.515 1.170
C 0.662 -0.152 0.010
C 1.005 0.470 -1.345
C 0.279 -0.157 -2.527
C -0.826 -0.096 0.326
C -1.375 1.007 0.853
C -1.626 -1.340 0.095
H 0.307 -0.932 2.698
H 0.308 1.031 3.279
H 1.535 1.586 0.982
H 2.435 0.104 1.240
H 0.938 -1.211 -0.017
H 0.772 1.537 -1.297
H 2.085 0.392 -1.489
H -0.798 -0.016 -2.445
H 0.600 0.292 -3.466
H 0.474 -1.228 -2.586
H -2.425 1.038 1.109
H -0.802 1.911 1.012
H -2.679 -1.189 0.326
H -1.537 -1.670 -0.940
H -1.242 -2.148 0.720

Transition state (Å), 10.7 kcal/mol above it:
B 0.074 0.462 2.070
C 1.440 0.594 1.219
C 0.819 -0.169 0.014
C 1.013 0.462 -1.357
C 0.290 -0.262 -2.485
C -0.631 -0.200 0.521
C -1.063 1.079 0.957
C -1.572 -1.340 0.284
H -0.131 -0.781 1.971
H -0.293 0.677 3.186
H 1.716 1.615 0.950
H 2.326 0.096 1.608
H 1.188 -1.197 -0.008
H 0.693 1.505 -1.321
H 2.087 0.479 -1.557
H -0.792 -0.186 -2.373
H 0.548 0.162 -3.454
H 0.551 -1.321 -2.503
H -2.083 1.178 1.303
H -0.628 1.960 0.508
H -2.400 -1.311 0.991
H -1.985 -1.252 -0.721
H -1.065 -2.300 0.366

Product (Å), at -23.8 kcal/mol:
B 0.326 1.233 2.013
C 1.425 0.336 1.354
C 0.721 -0.373 0.179
C 0.831 0.465 -1.102
C 0.732 -0.346 -2.389
C -0.725 -0.557 0.700
C -1.050 0.748 1.451
C -1.780 -0.949 -0.322
H -0.674 -1.354 1.452
H 0.505 2.102 2.807
H 2.383 0.788 1.104
H 1.639 -0.400 2.148
H 1.172 -1.349 -0.021
H 0.077 1.257 -1.099
H 1.797 0.975 -1.097
H -0.225 -0.853 -2.481
H 0.857 0.293 -3.263
H 1.513 -1.105 -2.418
H -1.875 0.657 2.159
H -1.368 1.520 0.734
H -2.743 -1.085 0.168
H -1.902 -0.171 -1.076
H -1.530 -1.881 -0.830

Bond lengths, start to saddle to product (Å; atoms in order): B1–H9 1.20, 1.26, 2.83; B1–C7 2.67, 1.71, 1.56; C6–H9 2.76, 1.64, 1.10